[R]C1C=CCC1 with methylborane (addition): calculated barriers against R (gas phase, no zero-point energy; relative to separate molecules; lowest routes found; from a machine-learned potential, ±0.02 eV)

R = methoxycarbonyl: BC.COC(=O)C1C=CCC1 → CB[C@@H]1CCC[C@H]1C(=O)OC

| R | barrier relative to R = H (eV) | reaction energy (eV) |
|---|---|---|
| cyclopropyl | -0.06 | -1.37 |
| silyl | -0.07 | -1.33 |
| methoxycarbonyl | 0.05 | -1.36 |
| H | 0.00 | -1.34 |
| mercapto | -0.09 | -1.33 |
(R = H: -0.22 eV)